Lowest calculated barriers found (electronic energies, gas phase; reactants and products apart; closed-shell steps only; from a machine-learned potential)

# C/C=C(\O)NO.FC1(S)CCN1
1. C[C@H](CC[C@@](N)(F)S)C(=O)NO; barrier 2.26 ± 0.09 eV, ΔE -2.40 ± 0.04 eV

---

# N[C@H]1C[C@@](O)(S)C[C@@H]1F
1. N[C@H]1CC(=S)C[C@@H]1F.O; barrier 1.72 ± 0.03 eV, ΔE +0.36 ± 0.03 eV  (loss of water)
2. N[C@H]1CC(=O)C[C@@H]1F.S; barrier 2.08 ± 0.03 eV, ΔE +0.29 ± 0.03 eV  (loss of hydrogen sulfide)
3. N[C@H]1CC(O)=C[C@@H]1F.S; barrier 2.49 ± 0.03 eV, ΔE +0.72 ± 0.03 eV  (loss of hydrogen sulfide)
4. N[C@H]1C=C(O)C[C@@H]1F.S; barrier 2.50 ± 0.03 eV, ΔE +0.76 ± 0.03 eV  (loss of hydrogen sulfide)
5. F.N[C@@H]1C=C[C@](O)(S)C1; barrier 2.77 ± 0.03 eV, ΔE +0.60 ± 0.03 eV  (loss of hydrogen fluoride)
6. N[C@H]1CC(S)=C[C@@H]1F.O; barrier 2.93 ± 0.03 eV, ΔE +0.51 ± 0.03 eV  (loss of water)
7. C[C@H](N)[C@@H](F)CC(O)=S; barrier 3.09 ± 0.03 eV, ΔE -0.06 ± 0.03 eV
8. C[C@H](F)[C@@H](N)CC(=O)S; barrier 3.56 ± 0.03 eV, ΔE -0.22 ± 0.03 eV
9. C[C@H](N)[C@@H](F)CC(=O)S; barrier 3.61 ± 0.03 eV, ΔE -0.11 ± 0.03 eV

---

# FC1(CS)NCN1
1. F.SCC1=NCN1; barrier 1.37 ± 0.02 eV, ΔE +0.53 ± 0.02 eV  (loss of hydrogen fluoride)
2. F.SC=C1NCN1; barrier 1.45 ± 0.02 eV, ΔE +0.80 ± 0.02 eV  (loss of hydrogen fluoride)
3. C=N.N=C(F)CS; barrier 2.61 ± 0.02 eV, ΔE +0.39 ± 0.02 eV  (retro-[2+2] cycloaddition)